Computed reactions and their energies (gas phase, electronic energies; products apart; closed-shell steps only; machine-learned potential, ±2 kJ/mol)

From NCC1=C=CCOC1
→ C=CC#CCN.C=O: reaction energy 9 kJ/mol  (retro-[4+2] cycloaddition)
→ C#CC(=C)CN.C=O: reaction energy 11 kJ/mol  (retro-[4+2] cycloaddition)


From CCCC[C@]1(C)C[C@@H](C)O1
→ C=C(C)CCCC.CC=O: reaction energy 43 kJ/mol  (retro-[2+2] cycloaddition)
→ C=CC.CCCCC(C)=O: reaction energy 25 kJ/mol  (retro-[2+2] cycloaddition)
→ CCC/C=C(\C)CC(C)O: reaction energy -12 kJ/mol
→ C=CCC(C)(O)CCCC: reaction energy -16 kJ/mol
→ C=C.CC[C@]1(C)C[C@@H](C)O1: reaction energy 107 kJ/mol  (loss of ethylene)
→ C/C=C/C(C)(O)CCCC: reaction energy -18 kJ/mol


From C=C(C)/C=C1/C[SiH2]1
→ C=C1C=C(C)C[SiH2]1: reaction energy -167 kJ/mol  ([1,5] shift of a group)


From C/N=C/CS(C)=O
→ C=CNC.C=S=O: reaction energy 82 kJ/mol
→ C[N-]/C=C/[S+](C)O: reaction energy 90 kJ/mol  ([1,3] hydrogen shift)
→ [CH2-][S+](O)C/C=N/C: reaction energy 119 kJ/mol  ([1,3] hydrogen shift)
→ CN/C=C\S(C)=O: reaction energy -1 kJ/mol  ([1,3] hydrogen shift)
→ [CH2-][S+]1CC(NC)O1: reaction energy 115 kJ/mol